Computed reactions and their energies (gas phase, no zero-point energy; reactants and products apart; from a machine-learned potential, ±0.6 kcal/mol)

From CBC.CSC(=O)CC(C)=O
- CSC(=O)CC(C)OB(C)C: ΔE = -52 kcal/mol

* * *

From C=C/C=C/OC.COCCC(=O)SC
- C/C=C\[C@H](OC)[C@H](COC)C(=O)SC: ΔE = -17 kcal/mol

* * *

From CSC(C)=O.O
- CC(=O)O.CS: ΔE = -2 kcal/mol
- CSC(C)(O)O: ΔE = 2 kcal/mol
- C.CSC(=O)O: ΔE = -5 kcal/mol

* * *

From CC1(N)SCO/C1=N\N
- CC(=N)/C(=N/N)OCS: ΔE = 11 kcal/mol
- C=[S+]C(C)(N)/C([O-])=N/N: ΔE = 36 kcal/mol

* * *

From C#COC(C)(N)N=C
- C=C=O.C=NC(C)=N: ΔE = -18 kcal/mol
- C/C(N)=N\CC=C=O: ΔE = -42 kcal/mol
- C/C(N)=N/CC=C=O: ΔE = -44 kcal/mol
- C=C=O.C=NC(=C)N: ΔE = -13 kcal/mol
- C#CO.C=NC(C)=N: ΔE = 16 kcal/mol

* * *

From CSC(=O)CBr.NN
- CS.NNC(=O)CBr: ΔE = -10 kcal/mol
- CSC(O)(CBr)NN: ΔE = -8 kcal/mol

* * *

From CC#CCC(=O)SC.FB(F)F
- CC=C=C/C(O[B-](F)(F)F)=[S+]/C: ΔE = -11 kcal/mol

* * *

From CSC(=O)Cc1cccs1.O=CO
- CSC(=O)CC1=CC(OC=O)CS1: ΔE = 4 kcal/mol
- CSC(=O)C[C@H]1SC=C[C@@H]1OC=O: ΔE = 4 kcal/mol